Ring opening, calculated reaction energy (electronic energies, gas phase)

(reaction energy; eV)
C[C@H](O)[C@@H]1CN1C(O)O | [CH2-]/[N+](=C\C(C)O)C(O)O | 1.28 ± 0.03
FC1=C=NCC=N1 | C=C/N=C(/F)C#N | -2.26 ± 0.09
C=NC1CC2=C(S)CN21 | C=NC1CC(C(=C)S)=N1 | -1.86 ± 0.03
C[C@H](Br)[C@H]1NS1 | CC(Br)/C=[NH+]\[S-] | -0.02 ± 0.02
CCSC12C=C([SiH3])BNC1=C2 | CCSC1=CC([SiH3])=[BH-][NH+]=C=C1 | 0.03 ± 0.03
CCC1=CCC1N | C=C/C(=C/N)CC | -0.57 ± 0.02
CC1=C(Cl)N=NCC1 | C=N/N=C(/Cl)C(=C)C | 0.48 ± 0.02
CC#CC1=COCN1C | C=[N+](C)/C(C#CC)=C\[O-] | 0.37 ± 0.03